Easiest reactions found, calculated (electronic energies, gas phase; reactants and products apart; from a machine-learned potential, ±0.6 kcal/mol)

{"reactant": "CN(C)/C=C/S.FB(F)F", "reactions_kcal_mol": [{"product": "C[N+](C)(C1CS1)[B-](F)(F)F", "reaction_energy": -25.9, "barrier": 38.9}, {"product": "CN(C)C(C=[SH+])=[B-](F)F.F", "reaction_energy": 29.0, "barrier": 56.0}, {"product": "C[NH+](/C=C/S)C[B-](F)(F)F", "reaction_energy": 8.0, "barrier": 62.8, "type": "addition"}]}


{"reactant": "COC(=O)/N=C(\\C)CO", "reactions_kcal_mol": [{"product": "C=C(CO)/N=C(\\O)OC", "reaction_energy": 16.8, "barrier": 36.3, "type": "[1,5] hydrogen shift"}, {"product": "C=O.CC(CO)N=C=O", "reaction_energy": 19.0, "barrier": 55.6, "type": "loss of formaldehyde"}, {"product": "C=C(CO)N=C=O.CO", "reaction_energy": 25.1, "barrier": 57.6, "type": "loss of methanol"}, {"product": "C/C=N\\C(=O)OC.C=O", "reaction_energy": 25.4, "barrier": 107.2, "type": "loss of formaldehyde"}]}